Easiest reactions found, calculated (gas phase, electronic energies; reactants and products apart; closed-shell steps only)

reactant: C=C=C1COS1.CCBCF
product: C=C(B(CC)CF)C1COS1
barrier: -1.0 ± 0.8 kcal/mol
reaction energy: -47.4 ± 0.8 kcal/mol


reactant: BC1=C(N)[C@@]12O[C@@H]2C
product: BC1=C(N)C1C(C)=O
barrier: 30.8 ± 0.6 kcal/mol
reaction energy: -31.7 ± 0.6 kcal/mol


reactant: CC1=COC(C)(O)O1
product: CC(=O)COC(C)=O
barrier: 31.2 ± 0.3 kcal/mol
reaction energy: -16.1 ± 0.4 kcal/mol

reactant: CC1=COC(C)(O)O1
product: CC(=O)O/C=C(/C)O
barrier: 33.6 ± 0.3 kcal/mol
reaction energy: -7.4 ± 0.4 kcal/mol

reactant: CC1=COC(C)(O)O1
product: CC(=O)OC(C)C=O
barrier: 34.9 ± 0.4 kcal/mol
reaction energy: -11.7 ± 0.3 kcal/mol

reactant: CC1=COC(C)(O)O1
product: CC(=O)O/C(C)=C\O
barrier: 35.0 ± 0.3 kcal/mol
reaction energy: -4.6 ± 0.4 kcal/mol

reactant: CC1=COC(C)(O)O1
product: C[C@@]1(O)O[C@@]1(C)C=O
barrier: 56.4 ± 0.4 kcal/mol
reaction energy: +14.7 ± 0.3 kcal/mol


reactant: CC1CCN1S.CCC1(N)C=C1
product: CCC1(NC(C)CCNS)C=C1
barrier: 60.6 ± 2.2 kcal/mol
reaction energy: -21.7 ± 0.8 kcal/mol


reactant: CC(C)C1BCN1P
product: BCN(P)C=C(C)C
barrier: 16.3 ± 0.6 kcal/mol
reaction energy: +4.0 ± 0.6 kcal/mol


reactant: C=CC(=C=O)C(O)=C(C)C
product: CC=C1C(=O)C(C)(C)C1=O
barrier: 41.5 ± 0.4 kcal/mol
reaction energy: -13.6 ± 0.4 kcal/mol

reactant: C=CC(=C=O)C(O)=C(C)C
product: C=CC(=C=O)C(=O)C(C)C
barrier: 57.0 ± 0.4 kcal/mol
reaction energy: -13.0 ± 0.4 kcal/mol


reactant: C=NCC(=C)N=C
product: C=C1C[N+](=C)C[N-]1
barrier: 32.5 ± 0.5 kcal/mol
reaction energy: +31.4 ± 0.5 kcal/mol

reactant: C=NCC(=C)N=C
product: C=NCC1=NCC1
barrier: 38.7 ± 0.5 kcal/mol
reaction energy: +1.7 ± 0.5 kcal/mol

reactant: C=NCC(=C)N=C
product: C#N.C=NC(=C)C
barrier: 45.1 ± 0.5 kcal/mol
reaction energy: -0.8 ± 0.5 kcal/mol

reactant: C=NCC(=C)N=C
product: C=C=NCCN=C
barrier: 47.9 ± 0.5 kcal/mol
reaction energy: +4.3 ± 0.5 kcal/mol

reactant: C=NCC(=C)N=C
product: C=[N+]=CC(=C)[N-]C
barrier: 65.0 ± 0.5 kcal/mol
reaction energy: +47.0 ± 2.1 kcal/mol

reactant: C=NCC(=C)N=C
product: C/N=C1\C=NCC1
barrier: 67.9 ± 2.1 kcal/mol
reaction energy: -24.3 ± 0.5 kcal/mol

reactant: C=NCC(=C)N=C
product: C#CN=C.C=NC
barrier: 73.3 ± 0.5 kcal/mol
reaction energy: +42.8 ± 0.5 kcal/mol


reactant: C#CCB(C)O.F[C@@H]1N[C@H]1N=S
product: CB(O)C/C=C/S/N=C1\NC1F
barrier: 21.5 ± 2.2 kcal/mol
reaction energy: -39.1 ± 2.2 kcal/mol